Calculated relative energies of isomers, eV (gas phase, no zero-point energy; best shapes found; from a machine-learned potential, ±0.02 eV)

isomer,energy
CCC(=C/O)/C=N/N,0.00
CCC(/C=N/N)=C\O,0.23
C/C=C(/C=N\N)CO,0.53
CC/C(=C\N=N)CO,0.64
CCC1(/C=N/N)CO1,0.90

isomer,energy
C/C=C1/CCCSS1,0.00
C=CC/C(=C/C)SS,0.86
C=CCC(=S)C(C)S,0.96
C=C[C@@]1(SS)C[C@H]1C,1.10
C/C=C(\SS)C1CC1,1.13
C=C[C@@H]1[C@@H](C)[C@@H]1SS,1.16
C=CC/C(=C/C)[SH]=S,1.75